Lowest calculated barriers found (gas phase, electronic energies; products apart)

{"reactant": "CC/N=N/C(=S)N=O", "reactions_kj_mol": [{"product": "CCN1N=C(N=O)S1", "barrier": 98, "reaction_energy": -8, "error": 9, "type": "ring closure (ring of 4)"}, {"product": "O=N/C(S)=N/N1CC1", "barrier": 190, "reaction_energy": 18, "error": 9}]}


{"reactant": "CC[C@@H](F)[C@H](S)NC", "reactions_kj_mol": [{"product": "CC[C@@H](F)[C@H]([S-])[NH2+]C", "barrier": 148, "reaction_energy": 81, "error": 2, "type": "[1,3] hydrogen shift"}, {"product": "CCC(F)/C=N\\C.S", "barrier": 176, "reaction_energy": 87, "error": 2, "type": "loss of hydrogen sulfide"}, {"product": "C/C=C/C(S)NC.F", "barrier": 282, "reaction_energy": 63, "error": 2, "type": "loss of hydrogen fluoride"}, {"product": "CCCF.CNC=S", "barrier": 339, "reaction_energy": 31, "error": 2}]}


{"reactant": "C=C1CNC12CO2", "reactions_kj_mol": [{"product": "C=C1CNC1C=O", "barrier": 149, "reaction_energy": -77, "error": 2}, {"product": "C1NC2=C1COC2", "barrier": 214, "reaction_energy": 16, "error": 2, "type": "[1,3] shift of a group"}, {"product": "C=C1CNC(=O)C1", "barrier": 250, "reaction_energy": -268, "error": 9}]}